Calculated reactions, lowest barriers found (gas phase, electronic energies; reactants and products apart; closed-shell steps only; from a machine-learned potential)

reaction, barrier, reaction energy (kcal/mol)
C/C=C(\Cl)CCO>>C=C(Cl)CC.C=O,47.0 ± 0.5,21.7 ± 0.5
C/C=C(\Cl)CCO>>C=C/C(Cl)=C/C.O,67.6 ± 0.5,10.2 ± 0.5
C/C=C(\Cl)CCO>>CC=C=CCO.Cl,67.6 ± 0.5,32.6 ± 0.5
C/C=C(\Cl)CCO>>C[C@@H]1OCC[C@H]1Cl,78.9 ± 0.5,-8.3 ± 0.5
C/C=C(\Cl)CCO>>C/C=C(/C)Cl.C=O,94.2 ± 0.5,19.1 ± 0.5
CC1=CC(=O)C=CC1=O.CCO>>CCOC1(O)C=CC(=O)C=C1C,36.3 ± 0.5,-5.2 ± 0.5
CC1=CC(=O)C=CC1=O.CCO>>CCOC1CC(=O)C(C)=CC1=O,48.1 ± 0.6,-11.5 ± 0.5
O=C(O)C(NC(F)F)OC(F)(F)F>>F.O=C(O)C(/N=C\F)OC(F)(F)F,55.5 ± 0.9,16.9 ± 0.9
O=C(O)C(NC(F)F)OC(F)(F)F>>F.O=C(O)C(/N=C/F)OC(F)(F)F,59.4 ± 0.9,16.4 ± 0.9
O=C(O)C(NC(F)F)OC(F)(F)F>>FC(F)/N=C\OC(F)(F)F.O.[C-]#[O+],68.4 ± 0.9,30.1 ± 0.9
O=C(O)C(NC(F)F)OC(F)(F)F>>OC(O)=C(NC(F)F)OC(F)(F)F,72.8 ± 0.9,20.9 ± 0.9
CN=[N+]=[N-].N#CC1=CC(=O)C=CC1=O>>CN1N=N[C@@]2(C#N)C(=O)C=CC(=O)[C@@H]12,13.1 ± 1.0,-14.7 ± 1.0
CN=[N+]=[N-].N#CC1=CC(=O)C=CC1=O>>CN1N=N[C@@H]2C(=O)C(C#N)=CC(=O)[C@@H]21,14.4 ± 1.0,-17.8 ± 1.0
CN=[N+]=[N-].N#CC1=CC(=O)C=CC1=O>>CN1N=N[C@@H]2C(=O)C=C(C#N)C(=O)[C@@H]21,14.5 ± 1.0,-18.1 ± 1.0
CN=[N+]=[N-].N#CC1=CC(=O)C=CC1=O>>CN1N=N[C@@H]2C(=O)C=CC(=O)[C@@]21C#N,15.6 ± 1.0,-15.6 ± 1.0
CN=[N+]=[N-].N#CC1=CC(=O)C=CC1=O>>C/N=N/N1[C@@H]2C(=O)C=CC(=O)[C@@]21C#N,39.0 ± 1.0,11.8 ± 1.0
CCN(C)OCF>>C/C=N/C.OCF,55.7 ± 0.5,-16.1 ± 0.5
CCN(C)OCF>>C=NCC.OCF,57.6 ± 0.5,-12.1 ± 0.5
CCN(C)OCF>>C/C=N\C.C=O.F,69.7 ± 0.5,-1.5 ± 0.5
CCN(C)OCF>>C=NC.COCF,84.9 ± 2.1,-3.6 ± 0.5
NN.O=C1C=CC(=O)C(C(=O)O)=C1>>NNC(=O)C1=CC(=O)C=CC1=O.O,30.8 ± 0.9,-14.1 ± 0.9
NN.O=C1C=CC(=O)C(C(=O)O)=C1>>NNC1C(=O)C=CC(O)=C1C(=O)O,46.4 ± 1.0,-21.9 ± 0.9
NN.O=C1C=CC(=O)C(C(=O)O)=C1>>NNC1C=C(O)C(C(=O)O)=CC1=O,55.6 ± 1.0,-10.5 ± 0.9
C=C[C@@]1(C)NCS[C@H]1N>>C=C[C@@](C)(N=C)[C@H](N)S,45.3 ± 0.7,17.9 ± 0.6
C=C[C@@]1(C)NCS[C@H]1N>>C=CC(C)(C=N)NCS,51.5 ± 0.6,17.3 ± 0.7
C=C[C@@]1(C)NCS[C@H]1N>>C[C@@]12CCN[C@@H]1SCN2,70.7 ± 0.6,-14.8 ± 0.6
C=C[C@@]1(C)NCS[C@H]1N>>C[C@H]1N[C@@H]2SCN[C@@]21C,73.8 ± 0.6,2.2 ± 0.6
CC(=O)ONC(OC(C)=O)C(=O)O>>CC(=O)O.CC(=O)OC(=N)C(=O)O,41.8 ± 0.9,-25.9 ± 0.9
CC(=O)ONC(OC(C)=O)C(=O)O>>C=C1OC(NOC(C)=O)C(O)(O)O1,65.1 ± 0.9,28.9 ± 0.9
CC(=O)ONC(OC(C)=O)C(=O)O>>CC(=O)OCNOC(C)=O.O=C=O,79.1 ± 0.9,-8.8 ± 0.9